Computed activation energies (electronic energies, gas phase; relative to separate molecules)

CCSC1=C(C)CC1

| product | barrier (eV) | kind |
|---|---|---|
| C=C(C)C(=C)SCC | 1.53 ± 0.02 | ring opening |
| C=C.CC1CCC1=S | 2.09 ± 0.03 | loss of ethylene |
| C=C=C(CC)SCC | 3.54 ± 0.09 |  |

CP/N=C(/S)C(=N)C(C)(N)O

| product | barrier (eV) | kind |
|---|---|---|
| CPNC(=S)C(=N)C(C)(N)O | 1.24 ± 0.03 | [1,3] hydrogen shift |

FCC1(P)CS1.NC1(N)CC1F

| product | barrier (eV) | kind |
|---|---|---|
| NC(=[NH2+])C[C@H](F)C[C@@](P)([S-])CF | 2.36 ± 0.04 |  |

C=C=C(C[C@H]1C[C@@H]1C)N=C=O

| product | barrier (eV) | kind |
|---|---|---|
| C=C1C(=O)N=C1C[C@H]1C[C@@H]1C | 1.50 ± 0.03 | ring closure (ring of 4) |
| C=C1/C(=N/C=O)[C@H]1[C@H]1C[C@@H]1C | 2.90 ± 0.03 |  |

O=CSC#CC1SP1O

| product | barrier (eV) | kind |
|---|---|---|
| O=CSC=C=CSP=O | 1.18 ± 0.03 |  |
| O=CSC#CC(S)P=O | 1.77 ± 0.03 |  |
| O=CSC1=C=CSP1O | 2.01 ± 0.03 | [1,3] shift of a group |

C=C=C(C)C(C)PC

| product | barrier (eV) | kind |
|---|---|---|
| C=C/C(C)=C/C.C=P | 1.85 ± 0.02 |  |
| C=CPC.CC#CC | 2.52 ± 0.03 |  |

CC1(CF)OC1=[NH2+]

| product | barrier (eV) | kind |
|---|---|---|
| CC([CH+]F)C(N)=O | 1.00 ± 0.02 |  |
| C/C(CF)=[O+]/[C]N | 2.04 ± 0.02 | ring opening |
| C#CC.[NH2+]=C(O)F | 3.23 ± 0.02 |  |
| C=C1OC1=[NH2+].CF | 4.36 ± 0.02 | loss of fluoromethane |

CCCOC(=S)C=O

| product | barrier (eV) | kind |
|---|---|---|
| C=CC.O=CC(=O)S | 2.03 ± 0.02 | loss of propene |
| CCCO[C]S.[C-]#[O+] | 2.65 ± 0.03 | loss of carbon monoxide |
| CCC=O.O=CC=S | 3.09 ± 0.02 |  |